Calculated reaction energies (electronic energies, gas phase; products apart; machine-learned potential, ±1.8 kJ/mol)

**SC1COCO1**
1. OCOCC=S; energy change +39 kJ/mol
2. OCOC1CS1; energy change +22 kJ/mol
3. O=CCOCS; energy change +21 kJ/mol
4. OCO/C=C/S; energy change +34 kJ/mol
5. S=C1COCO1.[H][H]; energy change +91 kJ/mol
6. [CH2-][OH+]COC=S; energy change +384 kJ/mol